Easiest reactions found, calculated (electronic energies, gas phase; products apart; machine-learned potential, ±3 kJ/mol)

reaction, barrier, reaction energy (kJ/mol)
C[C@H](F)C[C@](Cl)(Br)N(C)O>>CC(F)CC(Cl)(Br)[NH+](C)[O-],217,+89
C[C@H](F)C[C@](Cl)(Br)N(C)O>>C=N[C@@](Cl)(Br)C[C@H](C)F.O,252,-88
C[C@H](F)C[C@](Cl)(Br)N(C)O>>C/C=C/C(Cl)(Br)N(C)O.F,252,+61
C[C@H](F)C[C@](Cl)(Br)N(C)O>>CC(F)/C=C(/Br)N(C)Cl.O,319,+21